Calculated reaction energies (gas phase, no zero-point energy; products apart; closed-shell steps only; from a machine-learned potential, ±0.6 kcal/mol)

reactant: N#C[C@H](Br)[C@H:2]([CH3:1])[Cl:3]
product: N#CC(Br)[CH:2]=[CH2:1].[ClH:3]
bonds: broken C1–H4, C2–Cl3; formed Cl3–H4
reaction energy: 20.4 kcal/mol

reactant: C[C@H:1]([Cl:2])[C@@H:3](Br)C#N
product: C/[CH:1]=[C:3](/Br)C#N.[ClH:2]
bonds: broken C1–Cl2, C3–H4; formed Cl2–H4
reaction energy: 16.1 kcal/mol

reactant: Cl[C@@H:2]([CH3:1])[C@@H:3](Br)C#[N:4]
product: Br[CH:3]=C=[NH:4].Cl[CH:2]=[CH2:1]
bonds: broken C1–H5, C2–C3; formed N4–H5
reaction energy: 54.1 kcal/mol

reactant: N#C[C@@H:3]([C@@H:2](Cl)[CH3:1])[Br:4]
product: N#C[C@@H:3]([CH3:1])[C@H:2](Cl)[Br:4]
bonds: broken C1–C2, C3–Br4; formed C1–C3, C2–Br4
reaction energy: 1.0 kcal/mol


reactant: C[C@@]1(F)S[C@H:1]2[CH2:2][C@@H:3]1[O:4]2
product: CC(F)(S[CH:1]=[CH2:2])[CH:3]=[O:4]
bonds: broken C1–O4, C2–C3
reaction energy: -5.0 kcal/mol

reactant: C[C@]1(F)[C@H]2O[C@@H:2]([S:1]1)[CH2:3]2
product: C[C@](F)([C@H]1O[CH:2]=[CH:3]1)[SH:1]
bonds: broken S1–C2, C3–H4; formed S1–H4
reaction energy: 14.3 kcal/mol

reactant: C[C@@]1(F)[S:1][C@H:2]2C[C@@H:3]1[O:4]2
product: C[C@@]1(F)[S:1][C@H:3]1C[CH:2]=[O:4]
bonds: broken S1–C2, C3–O4; formed S1–C3
reaction energy: -11.2 kcal/mol


reactant: C[C@H]([C@H](C)[NH2:1])N(B(N)N)[CH:2]=[O:3]
product: C[C@@H]1[C@H](C)[NH:1][C@@H:2]([OH:3])N1B(N)N
bonds: broken N1–H4; formed N1–C2, O3–H4
reaction energy: 3.5 kcal/mol

reactant: C[C@@H](N(C=O)B(N)N)[C@H:2]([CH3:1])[NH2:3]
product: CC(N(C=O)B(N)N)[CH:2]=[CH2:1].[NH3:3]
bonds: broken C1–H4, C2–N3; formed N3–H4
reaction energy: 17.4 kcal/mol

reactant: C[C@H](N)[C@@H:1](C)[N:2](B(N)N)[CH:3]=O
product: CC(N)[CH2:1]C.NB(N)[N:2]=[C:3]=O
bonds: broken C1–N2, C3–H4; formed C1–H4
reaction energy: 1.4 kcal/mol

reactant: C[C@@H:1]([NH2:2])[C@H:3](C)N(C=O)B(N)N
product: C[CH2:3]N(C=O)B(N)N.C[CH:1]=[NH:2]
bonds: broken C1–C3, N2–H4; formed C3–H4
reaction energy: 17.9 kcal/mol


reactant: CO[C:1](P1CCC1)([CH3:2])[Cl:3]
product: CO[C:1](P1CCC1)=[CH2:2].[ClH:3]
bonds: broken C1–Cl3, C2–H4; formed Cl3–H4
reaction energy: 17.0 kcal/mol

reactant: C[O:1][C:2](C)(Cl)[P:3]1CC[CH2:4]1
product: C[O:1][P:3]1CC[CH2:4][C:2]1(C)Cl
bonds: broken O1–C2, P3–C4; formed O1–P3, C2–C4
reaction energy: -33.3 kcal/mol

reactant: C[C:3](P1CCC1)([O:2][CH3:1])[Cl:4]
product: C[C:3](P1CCC1)=[O:2].[CH3:1][Cl:4]
bonds: broken C1–O2, C3–Cl4; formed C1–Cl4
reaction energy: 2.9 kcal/mol

reactant: COC(C)(Cl)[P:1]1[CH2:2][CH2:3][CH2:4]1
product: COC(C)(Cl)[P:1]=[CH2:4].[CH2:2]=[CH2:3]
bonds: broken P1–C2, C3–C4
reaction energy: 32.4 kcal/mol

reactant: C[O:1][C:2](Cl)(P1CCC1)[CH3:3]
product: C[OH:1].Cl[C:2](P1CCC1)=[CH2:3]
bonds: broken O1–C2, C3–H4; formed O1–H4
reaction energy: 19.0 kcal/mol